Calculated relative energies of isomers, kcal/mol (gas phase, electronic energies; best shapes found; machine-learned potential)

CCC(=O)/C(OC)=C(/C)[SiH3]  0.0
CCC1=C(OC)C(C)([SiH3])O1  29.6 ± 0.7
CC/C(O)=C(\OC)C(C)=[SiH2]  33.6 ± 0.7
CCC1=[O+][C@](C)([SiH2-])[C@H]1OC  79.9 ± 2.1